Loss of water, calculated (electronic energies, gas phase; products apart; closed-shell steps only; ±0.5 kcal/mol)

reaction energy in kcal/mol
- C#CC[C@@H](O)[C@H](O)[Si](C)(C)C → C#CC/C(O)=C\[Si](C)(C)C.O: 6
- CC[C@@H](O)[C@H](O)CO → CCC(O)/C=C/O.O: 13
- CC(C)C[C@@H](O)[C@H](C)O → CC(C)CC(C)C=O.O: 5
- C=CC[C@@H](O)[C@H](O)Cc1ccccc1 → C=CC/C(O)=C\Cc1ccccc1.O: 14
- OCC[C@@H](O)[C@@H](O)CCl → C=C[C@@H](O)[C@@H](O)CCl.O: 16
- C[C@@H](O)[C@@H](O)S → C=CC(O)S.O: 17
- NC[C@@H](O)[C@H](O)C(N)=O → NC/C(O)=C\C(N)=O.O: 9
- COC[C@@H](O)[C@H](C)O → COC/C=C(/C)O.O: 9
- CC(=O)O[C@@H](O)[C@@H](O)CCC(=O)O → CC(=O)O/C=C(\O)CCC(=O)O.O: 18
- COC[C@@H](O)[C@H](O)c1ccc(C)cc1 → COC/C(O)=C\c1ccc(C)cc1.O: 12